Easiest computed reactions found for O=C=CCCC(=O)O, by partner (electronic energies, gas phase; relative to separate molecules; machine-learned potential, ±2 kJ/mol)

barrier and reaction energy in kJ/mol
ozone → O=C(O)CCC1OOOC1=O   33   -300
phenol → O=C(O)CC/C=C(\O)C1C=CC=CC1=O   90   -11
methanol → COC(=O)CCCC(=O)O   161   -179
hydroxylamine → O=C(O)CCCC(=O)[NH2+][O-]   64   -50
isoprene → CC1=CCC(=O)C(CCC(=O)O)C1   149   -204
hydrogen bromide → O=C(O)CCCC(=O)Br   46   -130